Calculated reaction energies (electronic energies, gas phase; products apart, ions in contact; closed-shell steps only)

# CC1=CC(=O)C(C)CN1

| product | reaction energy (kcal/mol) |
|---|---|
| C=CC.CC(=N)C=C=O | +46.6 ± 0.6 |
| CC1=[NH+]CC(C)=C([O-])C1 | +45.3 ± 0.6 |
| C=CCN/C(C)=C\C=O | +25.6 ± 0.6 |
| C=N/C(C)=C\C(=O)CC | +28.3 ± 0.6 |

# O=C1COC1(Cl)OCl

| product | reaction energy (kcal/mol) |
|---|---|
| O=C(Cl)OCC#[O+].[Cl-] | +7.3 ± 2.1 |
| O=C(Cl)COC(=O)Cl | -76.9 ± 0.6 |
| O=C(OCl)C1(Cl)CO1 | -5.1 ± 0.6 |

# C[SiH2]C1CCC1(C)C

| product | reaction energy (kcal/mol) |
|---|---|
| C=C(C)C.C=C[SiH2]C | +19.5 ± 0.6 |